Computed activation energies (electronic energies, gas phase; closed-shell steps only; from a machine-learned potential)

product, barrier (kcal/mol)

Reactions of C=NC(=O)C1(N=C)CC1
O=C=NCCN=C1CC1	33.1 ± 0.6
C1CN=C2OCN=C2C1	49.6 ± 0.6
C#N.C=NC(O)=C1CC1	64.7 ± 0.7
OC1=NCC=NC12CC2	64.9 ± 0.7

* * *

Reactions of CC(=O)CC1CCCC1=O
CC1=C[C@H]2CCC[C@@]2(O)O1	47.2 ± 0.5
CC1(O)CC2=C(CCC2)O1	47.3 ± 0.5
C/C(O)=C/C1CCCC1=O	74.1 ± 0.4
CC(=O)CC1CCC=C1O	78.0 ± 0.5
CC(=O)CC1=C(O)CCC1	82.5 ± 0.5
CC(=O)CCCCC=C=O	84.2 ± 0.4
CCCC(=C=O)CC(C)=O	84.7 ± 0.4
C=CC/C(O)=C/CC(C)=O	92.4 ± 2.0
C=CC(CC(C)=O)C(=C)O	94.9 ± 2.0

* * *

Reactions of C=NC1(BC)CC=CC1
CBCN=C1CC=CC1	8.1 ± 0.6
C=[BH-]C1([NH+]=C)CC=CC1	42.3 ± 0.6
C=CC1CN=C(BC)C1	46.2 ± 0.6
C=N[C@]12BC[C@H](CC1)C2	66.3 ± 2.1

* * *

Reactions of O=C1O[C@H]2S[C@@H]1[C@H]2Cl
O=C(C=S)O/C=C\Cl	53.4 ± 2.1
O=C(/C=C\Cl)OC=S	57.5 ± 2.1
O=C1O[C]SC1CCl	71.5 ± 0.6

* * *

Reactions of C=C(C)NN(CC)SC
C/C=N/SC.CC(C)=N	35.3 ± 2.1
CCN(N=C(C)C)SC	63.4 ± 0.6

* * *

Reactions of O=C1[C@H](C(F)F)CC[C@H]1C(F)(F)F
F.O=C1/C(=C/F)CCC1C(F)(F)F	64.7 ± 0.9
F.O=C1C(=C(F)F)CCC1C(F)F	72.7 ± 0.9
OC1=C(C(F)F)CCC1C(F)(F)F	78.9 ± 0.9
O=CC(CCC=C(F)F)C(F)(F)F	86.5 ± 0.9
O=C=C(CCCC(F)F)C(F)(F)F	89.3 ± 0.9
O=CC(C/C=C/C(F)F)C(F)(F)F	91.3 ± 0.9